Lowest calculated barriers found (gas phase, electronic energies; products apart; machine-learned potential, ±0.03 eV)

**CN(C)C(F)(S)CC=O**

| product | barrier (eV) | reaction energy (eV) | kind |
|---|---|---|---|
| CN(C)C(=S)CC=O.F | 1.06 | -0.18 | loss of hydrogen fluoride |
| C[NH+](C)C(F)([S-])CC=O | 1.18 | 0.36 | [1,3] hydrogen shift |
| CN(C)/C(S)=C/C=O.F | 1.56 | 0.33 | loss of hydrogen fluoride |